Calculated barriers for different R in [R]C=CC(=O)OC with hydrogen sulfide (addition) (gas phase, no zero-point energy; relative to separate molecules; lowest routes found)

R = silyl: COC(=O)/C=C/[SiH3].S → COC(=O)C(S)C[SiH3]

R,barrier / kcal/mol,reaction energy / kcal/mol
silyl,46 ± 1,-18 ± 1
dihydroxyboryl,48 ± 1,-21 ± 1
acetyl,49 ± 1,-20 ± 1
difluoromethyl,50 ± 1,-21 ± 1
allyl,50 ± 1,-18 ± 1
4-pyridyl,52 ± 1,-17 ± 1
4-methylphenyl,53 ± 1,-14 ± 1
phenyl,55 ± 2,-15 ± 1
ethynyl,55 ± 1,-16 ± 1
2-thienyl,55 ± 1,-14 ± 1
fluoro,55 ± 2,-17 ± 1